Computed reactant, transition state and product (electronic energies, gas phase; ±0.03 eV)

CP1NCON1C(=O)NN → C=O.CP(=N)=NC(=O)NN (retro-[3+2] cycloaddition)

Start (Å)
C -1.792 -0.727 1.120
P -1.138 0.977 1.075
N -0.002 0.929 2.359
C 1.300 0.435 1.900
O 1.129 -0.121 0.610
N 0.190 0.760 -0.048
C -0.078 0.358 -1.359
O -1.098 0.717 -1.919
N 0.887 -0.393 -1.943
N 0.709 -0.900 -3.236
H -2.383 -0.889 0.217
H -1.000 -1.470 1.187
H -2.450 -0.817 1.984
H 0.091 1.843 2.775
H 2.023 1.254 1.871
H 1.674 -0.386 2.508
H 1.619 -0.798 -1.393
H 0.736 -0.118 -3.878
H -0.232 -1.274 -3.297

Saddle point (Å), 1.17 eV above the start
C -1.959 -0.515 1.009
P -0.834 0.900 1.002
N 0.190 0.972 2.242
C 1.617 0.278 1.910
O 1.545 -0.404 0.801
N 0.094 1.059 -0.252
C -0.225 0.465 -1.488
O -1.321 0.519 -2.021
N 0.860 -0.148 -2.015
N 0.730 -0.947 -3.160
H -2.572 -0.463 0.113
H -1.342 -1.414 1.004
H -2.584 -0.490 1.899
H -0.153 0.942 3.190
H 2.328 1.111 1.930
H 1.705 -0.354 2.806
H 1.601 -0.382 -1.371
H 0.672 -0.328 -3.958
H -0.166 -1.420 -3.111

Product (Å), -0.27 eV from the start
C -2.781 0.563 0.802
P -1.044 0.732 1.226
N -0.621 1.374 2.556
C 3.198 0.048 1.174
O 3.341 -0.567 0.142
N 0.042 0.216 0.263
C -0.246 -0.346 -0.987
O -1.346 -0.387 -1.527
N 0.870 -0.853 -1.550
N 0.842 -1.486 -2.797
H -2.978 1.177 -0.075
H -2.967 -0.469 0.515
H -3.396 0.866 1.645
H -1.399 1.669 3.134
H 2.224 0.465 1.456
H 4.047 0.202 1.855
H 1.752 -0.814 -1.059
H 0.522 -0.810 -3.481
H 0.126 -2.201 -2.763

Changing bonds at start, saddle and product (Å; atoms numbered as listed): N3-C4 1.47, 1.62, 4.27; O5-N6 1.45, 2.31, 3.39